Loss of methanol: 10 computed examples (gas phase, no zero-point energy; products apart; closed-shell steps only; from a machine-learned potential)

reaction energy, barrier in kJ/mol
- CC/C(OC)=C(\N)OCOC → CC=C=C(N)OCOC.CO: +119 ± 3, 349 ± 3
- CON(C)C(N)/C(F)=C(\C)O → C/N=C(N)/C(F)=C(\C)O.CO: -128 ± 3, 249 ± 3
- CO[C@@]1(O)B(C)OCO[C@@H]1Br → CB1OCOC(Br)C1=O.CO: +51 ± 3, 202 ± 3
- CON(C)C(N)/C(F)=C(\C)O → C/N=C(N)\C(F)=C(/C)O.CO: -116 ± 3, 251 ± 3
- CC/C(CF)=C(/C)OC → C=C=C(CC)CF.CO: +124 ± 3, 335 ± 3
- COC(S)=C=S → CO.S=C=C=S: +79 ± 9, 172 ± 2
- COC(C)(N)/C=C(/C)O → CC(=N)/C=C(/C)O.CO: -7 ± 3, 203 ± 3
- C=C(C)C(CS)C(=O)OC → C=C(C)C1CSC1=O.CO: +91 ± 3, 212 ± 3
- CON(/C(C)=C\O)C(N)S → C/C(C=O)=N/C(N)S.CO: -82 ± 3, 112 ± 3
- C=C(CC(=O)OC)OC → C#CCC(=O)OC.CO: +153 ± 2, 345 ± 2